Easiest reactions found, calculated (gas phase, electronic energies; products apart; from a machine-learned potential)

product, barrier, reaction energy (eV)

CNC1CNO1
C/N=C/CNO	1.61 ± 0.02	-0.46 ± 0.02
C=N.CNC=O	1.65 ± 0.02	-1.88 ± 0.02
C/[NH+]=C\CN[O-]	1.93 ± 0.09	0.90 ± 0.09
C/N=C\CNO	2.57 ± 0.02	-0.21 ± 0.02

C=C(C)CC(=O)/C=C(\[O-])CC#CC
C=C(C)CC(=O)C1C(=O)C[C-]=C1C	1.44 ± 0.02	0.81 ± 0.03
C=C(C)CC(=O)CC(=O)CC#C[CH2-]	1.94 ± 0.02	1.38 ± 0.02
C=C(C)/C=C(\[O-])CC(=O)CC#CC	2.68 ± 0.02	0.37 ± 0.02
C=C(C)C/C(C=O)=C(\[O-])CC#CC	5.09 ± 0.02	0.02 ± 0.02